Computed barriers and reaction energies (gas phase, no zero-point energy; products apart)

CC(S)C1=C[CH2:1][CH2:2][CH2:3][O:4]1>>CC(S)C(C=[CH2:1])=[O:4].[CH2:2]=[CH2:3]
broken C1–C2, C3–O4
reaction energy +28.5 ± 0.6 kcal/mol, Ea = 53.5 ± 0.6 kcal/mol

CC([SH:1])[C:2]1=[CH:3]CCCO1>>C[C@H]1[S:1][C@H:3]2CCCO[C@H:2]12
broken S1–H4; formed S1–C3, C2–H4
reaction energy +6.7 ± 0.6 kcal/mol, Ea = 69.2 ± 2.1 kcal/mol

CC([SH:1])[C:2]1=[CH:3]CCCO1>>C[C@H]1[S:1][C@@H:3]2CCCO[C@@H:2]12
broken S1–H4; formed S1–C3, C2–H4
reaction energy +7.8 ± 0.6 kcal/mol, Ea = 69.4 ± 2.1 kcal/mol

CC(S)C1=[CH:1]C[CH2:2][CH2:3][O:4]1>>CC(S)C([CH2:1]C[CH:2]=[CH2:3])=[O:4]
broken C2–H5, C3–O4; formed C1–H5
reaction energy +2.6 ± 0.6 kcal/mol, Ea = 69.9 ± 0.6 kcal/mol

C[CH:1]([SH:2])[C:3]1=CCCCO1>>C1=[CH:3]OCCC1.C[CH:1]=[S:2]
broken C1–C3, S2–H4; formed C3–H4
reaction energy +26.2 ± 0.6 kcal/mol, Ea = 84.5 ± 0.6 kcal/mol

CN[C@@:1]1(CN)[O:2][CH2:3][C@@H:4]1F>>CN/[C:1](CN)=[CH:4]/F.[O:2]=[CH2:3]
broken C1–O2, C3–C4
reaction energy +16.7 ± 0.6 kcal/mol, Ea = 37.0 ± 0.6 kcal/mol

C[NH:1][C@:2]1(CN)[C@@H](F)C[O:3]1>>C/[N:1]=[C:2](\CN)C(F)C[OH:3]
broken N1–H4, C2–O3; formed O3–H4
reaction energy -8.5 ± 0.6 kcal/mol, Ea = 37.9 ± 0.6 kcal/mol

CN[C@@:1]1(CN)[O:2][CH2:3][C@@H:4]1F>>CN[C:1](CN)=[O:2].F[CH:4]=[CH2:3]
broken C1–C4, O2–C3
reaction energy -11.8 ± 0.6 kcal/mol, Ea = 50.4 ± 0.6 kcal/mol

CN[C@]1(C[NH2:1])[C@@H](F)[CH2:3][O:2]1>>CN[C@]1([OH:2])C[NH:1][CH2:3][C@@H]1F
broken N1–H4, O2–C3; formed N1–C3, O2–H4
reaction energy -18.6 ± 0.6 kcal/mol, Ea = 63.0 ± 0.6 kcal/mol

CC[C@H]1[C@H](C)[O:3][NH:2][S:1]1>>CCC1C(C)[O:3][S:1]1=[NH:2]
broken N2–O3; formed S1–O3
reaction energy -4.2 ± 0.6 kcal/mol, Ea = 37.6 ± 2.1 kcal/mol

CC[C@@H:1]1[S:2]N[O:3][C@H:4]1C>>CC/[CH:1]=[CH:4]/C.[NH+](=[S:2])[O-:3]
broken C1–S2, O3–C4
reaction energy +29.1 ± 0.6 kcal/mol, Ea = 39.0 ± 0.6 kcal/mol

CC[C@@H]1SN[O:1][C@H:2]1[CH3:3]>>CCC(SN[OH:1])[CH:2]=[CH2:3]
broken O1–C2, C3–H4; formed O1–H4
reaction energy +13.1 ± 0.6 kcal/mol, Ea = 62.7 ± 0.6 kcal/mol

C[C@@H]1ON[S:3][C@H:2]1[CH2:1]C>>CC(ON[SH:3])/[CH:2]=[CH:1]\C
broken C1–H4, C2–S3; formed S3–H4
reaction energy +19.3 ± 0.6 kcal/mol, Ea = 69.2 ± 0.8 kcal/mol